Computed activation energies (electronic energies, gas phase; relative to separate molecules; closed-shell steps only; machine-learned potential)

{
 "reactant": "CC1(C(F)CN)CC1",
 "reactions_kj_mol": [
  {
   "product": "CC1(/C=C/N)CC1.F",
   "barrier": 250,
   "error": 2,
   "type": "loss of hydrogen fluoride"
  },
  {
   "product": "C/C=C(/C)C(F)CN",
   "barrier": 293,
   "error": 3
  },
  {
   "product": "C=C[C@H](C)[C@H](F)CN",
   "barrier": 299,
   "error": 9
  },
  {
   "product": "CC1([C-](F)C[NH3+])CC1",
   "barrier": 302,
   "error": 2,
   "type": "[1,3] hydrogen shift"
  },
  {
   "product": "CC/C(C)=C(/F)CN",
   "barrier": 314,
   "error": 9
  },
  {
   "product": "CC1(C)C[C@H](N)[C@H]1F",
   "barrier": 363,
   "error": 9
  }
 ]
}

* * *

{
 "reactant": "CN(C=N)CNC1=C(O)C1",
 "reactions_kj_mol": [
  {
   "product": "CC(=C=O)NCN(C)C=N",
   "barrier": 249,
   "error": 3
  },
  {
   "product": "C#N.CNCNC1=C(O)C1",
   "barrier": 288,
   "error": 3,
   "type": "loss of hydrogen cyanide"
  }
 ]
}

* * *

{
 "reactant": "CC(=O)OCC(=O)OC(C)=O.CS",
 "reactions_kj_mol": [
  {
   "product": "CSC(O)(COC(C)=O)OC(C)=O",
   "barrier": 173,
   "error": 4,
   "type": "addition"
  },
  {
   "product": "CC(=O)CS.CC(=O)OC(=O)CO",
   "barrier": 311,
   "error": 4
  },
  {
   "product": "CSOC(C)OC(=O)COC(C)=O",
   "barrier": 357,
   "error": 9,
   "type": "addition"
  }
 ]
}

* * *

{
 "reactant": "CN(C)C.COCC(=O)OC(C)=O",
 "reactions_kj_mol": [
  {
   "product": "CC=O.COCC(=O)OCN(C)C",
   "barrier": 209,
   "error": 4
  }
 ]
}

* * *

{
 "reactant": "FCCF.Nc1ccccc1",
 "reactions_kj_mol": [
  {
   "product": "F.FCCNc1ccccc1",
   "barrier": 261,
   "error": 4
  },
  {
   "product": "NC1(C(F)CF)C=CCC=C1",
   "barrier": 299,
   "error": 3,
   "type": "addition"
  },
  {
   "product": "NC1=C[C@H]([C@@H](F)CF)C=CC1",
   "barrier": 314,
   "error": 3,
   "type": "addition"
  },
  {
   "product": "N[C@@H]1C=C[C@@H]([C@H](F)CF)C=C1",
   "barrier": 336,
   "error": 3,
   "type": "addition"
  },
  {
   "product": "N[C@H]1C=CC=C[C@@H]1[C@H](F)CF",
   "barrier": 485,
   "error": 3,
   "type": "addition"
  }
 ]
}

* * *

{
 "reactant": "C=c1onc(C)c1=C.OC/N=N/C=S",
 "reactions_kj_mol": [
  {
   "product": "C=C1ONC(C)=C1CS/C=N/N=C/O",
   "barrier": 93,
   "error": 4,
   "type": "addition"
  }
 ]
}